Lowest calculated barriers found (electronic energies, gas phase; reactants and products apart; from a machine-learned potential, ±0.7 kcal/mol)

reaction, barrier, reaction energy (kcal/mol)
CC(=O)C1=CS1.O=C(S)Br>>CC(=O)[C@@H]1S[C@H]1OC(=S)Br,9,-37
CC(=O)C1=CS1.O=C(S)Br>>CC(=O)/C(S)=C\Br.O=C=S,11,-57
CC(=O)C1=CS1.O=C(S)Br>>CC(=O)/C(=C\Br)SC(=O)S,12,-51
CC(=O)C1=CS1.O=C(S)Br>>CC(O)(OC(=S)Br)C1=CS1,12,0